Reactions found by calculation (electronic energies, gas phase; relative to separate molecules; ±0.6 kcal/mol)

reactant: Cl/[CH:1]=C\C#[N:2].[CH2:3]=[PH:4]
product: Cl[CH:1]1C=C=[N:2][PH:4][CH2:3]1
bonds: formed C1–C3, N2–P4
barrier: 26.4 kcal/mol
reaction energy: -5.2 kcal/mol

reactant: FC(F)(F)O/[CH:1]=C/C#[N:2].[CH2:3]=[PH:4]
product: FC(F)(F)O[CH:1]1C=C=[N:2][PH:4][CH2:3]1
bonds: formed C1–C3, N2–P4
barrier: 22.4 kcal/mol
reaction energy: -4.5 kcal/mol

reactant: FC(F)(F)O/[CH:1]=C/C#[N:2].[CH2:3]=[PH:4]
product: FC(F)(F)O[CH:1]1C=C=[N:2][CH2:3][PH:4]1
bonds: formed C1–P4, N2–C3
barrier: 23.4 kcal/mol
reaction energy: 7.1 kcal/mol

reactant: C=[PH:3].N#C/[CH:2]=[CH:1]/OC(F)(F)F
product: C=[P:3][CH:1](OC(F)(F)F)[CH2:2]C#N
bonds: broken P3–H4; formed C1–P3, C2–H4
barrier: 29.7 kcal/mol
reaction energy: -24.4 kcal/mol

reactant: C=[PH:3].FC(F)(F)O/C=C/[C:1]#[N:2]
product: C=[P:3][C:1](/C=C/OC(F)(F)F)=[NH:2]
bonds: broken P3–H4; formed C1–P3, N2–H4
barrier: 36.9 kcal/mol
reaction energy: -10.6 kcal/mol

reactant: N#C/C=C/C(=[O:1])[OH:2].[CH2:3]=[PH:4]
product: N#C/C=C/C([O:1][PH:4][CH3:3])=[O:2]
bonds: broken O2–H5; formed O1–P4, H5–C3
barrier: 12.9 kcal/mol
reaction energy: -33.6 kcal/mol

reactant: O=C(O)/[CH:1]=C/C#[N:2].[CH2:3]=[PH:4]
product: O=C(O)[CH:1]1C=C=[N:2][PH:4][CH2:3]1
bonds: formed C1–C3, N2–P4
barrier: 22.7 kcal/mol
reaction energy: -2.7 kcal/mol

reactant: O=C(O)/[CH:1]=C/C#[N:2].[CH2:3]=[PH:4]
product: O=C(O)[CH:1]1C=C=[N:2][CH2:3][PH:4]1
bonds: formed C1–P4, N2–C3
barrier: 25.7 kcal/mol
reaction energy: 6.7 kcal/mol

reactant: N#C/C=C/C(=[O:1])[OH:2].[CH2:3]=[PH:4]
product: N#C/C=C/C([O:1][CH2:3][PH2:4])=[O:2]
bonds: broken O2–H5; formed O1–C3, H5–P4
barrier: 28.3 kcal/mol
reaction energy: -14.1 kcal/mol

reactant: O=C(O)/C=[CH:1]/C#[N:2].[CH2:3]=[PH:4]
product: O=C(O)C=[C:1]=C=[N:2][PH:4][CH3:3]
bonds: broken C1–H5; formed N2–P4, H5–C3
barrier: 32.3 kcal/mol
reaction energy: 2.9 kcal/mol

reactant: O=C(O)/[CH:1]=C\C#[N:2].[CH2:3]=[PH:4]
product: O=C(O)[CH:1]1C=C=[N:2][PH:4][CH2:3]1
bonds: formed C1–C3, N2–P4
barrier: 23.6 kcal/mol
reaction energy: -5.3 kcal/mol

reactant: FC(F)/[CH:1]=C/C#[N:2].[CH2:3]=[PH:4]
product: FC(F)[CH:1]1C=C=[N:2][PH:4][CH2:3]1
bonds: formed C1–C3, N2–P4
barrier: 21.7 kcal/mol
reaction energy: -6.9 kcal/mol

reactant: CO/[CH:1]=C/C#[N:2].[CH2:3]=[PH:4]
product: CO[CH:1]1C=C=[N:2][PH:4][CH2:3]1
bonds: formed C1–C3, N2–P4
barrier: 25.4 kcal/mol
reaction energy: 3.0 kcal/mol

reactant: CO/[CH:1]=C/C#[N:2].[CH2:3]=[PH:4]
product: CO[CH:1]1C=C=[N:2][CH2:3][PH:4]1
bonds: formed C1–P4, N2–C3
barrier: 29.9 kcal/mol
reaction energy: 14.4 kcal/mol

reactant: C(/C=[CH:1]/C1CO1)#[N:2].[CH2:3]=[PH:4]
product: C1=C[C@@H:1]([C@H]2CO2)[PH:4][CH2:3][N:2]=1
bonds: formed C1–P4, N2–C3
barrier: 20.4 kcal/mol
reaction energy: 6.1 kcal/mol

reactant: C(/C=[CH:1]/C1CO1)#[N:2].[CH2:3]=[PH:4]
product: C1=C[C@@H:1]([C@H]2CO2)[CH2:3][PH:4][N:2]=1
bonds: formed C1–C3, N2–P4
barrier: 23.8 kcal/mol
reaction energy: -1.9 kcal/mol

reactant: C(/C=[CH:1]/C1CO1)#[N:2].[CH2:3]=[PH:4]
product: C1=C[C@H:1]([C@H]2CO2)[CH2:3][PH:4][N:2]=1
bonds: formed C1–C3, N2–P4
barrier: 25.2 kcal/mol
reaction energy: -2.1 kcal/mol

reactant: N#C/[CH:1]=C\[CH2:2]F.[CH2:3]=[PH:4]
product: N#C[CH:1](/C=[CH:2]/F)[CH2:3][PH2:4]
bonds: broken C2–H5; formed C1–C3, H5–P4
barrier: 24.5 kcal/mol
reaction energy: -23.8 kcal/mol

reactant: FC/C=[CH:1]\C#[N:2].[CH2:3]=[PH:4]
product: FCC=[C:1]=C=[N:2][PH:4][CH3:3]
bonds: broken C1–H5; formed N2–P4, H5–C3
barrier: 32.3 kcal/mol
reaction energy: 4.5 kcal/mol

reactant: FC/C=[CH:1]\C#[N:2].[CH2:3]=[PH:4]
product: FCC=[C:1]=C=[N:2][CH2:3][PH2:4]
bonds: broken C1–H5; formed N2–C3, H5–P4
barrier: 41.9 kcal/mol
reaction energy: 19.3 kcal/mol

reactant: CS(=O)(/C=[CH:1]\C#N)=[O:2].[CH2:3]=[PH:4]
product: CS1(=O)=C[CH:1](C#N)[CH2:3][PH:4][O:2]1
bonds: formed C1–C3, O2–P4
barrier: 25.4 kcal/mol
reaction energy: -13.8 kcal/mol

reactant: CS(=O)(/C=[CH:1]\C#N)=[O:2].[CH2:3]=[PH:4]
product: CS1(=O)=C[CH:1](C#N)[PH:4][CH2:3][O:2]1
bonds: formed C1–P4, O2–C3
barrier: 30.1 kcal/mol
reaction energy: 5.9 kcal/mol

reactant: N#CC/C=C\[C:1]#[N:2].[PH3:3]
product: N#CC/C=C\[C:1](=[NH:2])[PH2:3]
bonds: broken P3–H4; formed C1–P3, N2–H4
barrier: 53.0 kcal/mol
reaction energy: -5.9 kcal/mol

reactant: C(=C/[C:1]#[N:2])/C1CO1.[PH3:3]
product: C(=C/[C:1](=[NH:2])[PH2:3])/C1CO1
bonds: broken P3–H4; formed C1–P3, N2–H4
barrier: 53.1 kcal/mol
reaction energy: -4.6 kcal/mol

reactant: N#C/[CH:2]=[CH:1]/C(F)F.[PH3:3]
product: N#C[CH2:2][CH:1](C(F)F)[PH2:3]
bonds: broken P3–H4; formed C1–P3, C2–H4
barrier: 43.9 kcal/mol
reaction energy: -25.7 kcal/mol